Isomers by computed energy, kcal/mol (gas phase, electronic energies; best shapes found; from a machine-learned potential)

isomer,energy
CC1(C)C(=O)CCC1O,0.0
CCC(OC=O)=C(C)C,11.7 ± 0.4
CC(C)=C(O)CCC=O,17.7 ± 0.4
CC(C)/C(O)=C\C=C/O,24.6 ± 0.4

---

isomer,energy
CCC(=N)C1=CS1,0.0
CCC1=NC/1=C\S,1.5 ± 0.5
C/C=C1/N/C1=C/S,8.9 ± 0.5
CCC1=C(C=S)N1,19.9 ± 0.5

---

isomer,energy
CC(=C=N)C(C)(C=O)CC#N,0.0
CC(C=O)(CC#N)C1=C(N)C1,20.4 ± 0.8
C=C=NC1(N)C/C1=C(/C)C=O,38.4 ± 0.8
C[C@]1(C=O)CC(=N)[C@]2(N)C=C21,42.1 ± 0.8

---

isomer,energy
COC[C@H]1O[C@H](C)N[C@@H]1C,0.0
C=CO[C@H](COC)[C@@H](C)N,20.1 ± 0.7
C=CO[C-](COC)C(C)[NH3+],81.7 ± 0.7

---

isomer,energy
CC1NC(=O)C(ON)=C(Cl)O1,0.0
CC1N=C(O)C(ON)=C(Cl)O1,9.9 ± 0.8
CC(=N)O/C(Cl)=C(\C=O)ON,24.6 ± 0.8

---

isomer,energy
CC(C)(C=O)CP,0.0
C[C@@H](O)[C@@]1(C)CP1,2.9 ± 0.5
C/C(=C\P)C(C)O,7.7 ± 0.5
C=C(CP)CCO,12.7 ± 0.5
C[C@]1(CP)C[C@H]1O,17.8 ± 0.5

---

isomer,energy
C[C@H](CO)[C@H]1C[C@@H](O)CS1,0.0
CS[C@@H]1[C@@H](CO)OC[C@H]1C,7.7 ± 0.7
CS[C@H](CC=O)[C@H](C)CO,9.9 ± 0.7
CS[C@H](/C=C/O)[C@H](C)CO,17.7 ± 0.7

---

isomer,energy
CC1CP(O)CCN1,0.0
CC1NCCP(C)O1,3.7 ± 0.6
C/C=N/CCP(C)O,8.4 ± 0.6

---

isomer,energy
C=C=C1OC[SiH](C)O[SiH2]1,0.0
C=C=C1O[SiH](C)CO[SiH2]1,6.2 ± 0.6
C1CC2=C(OC[SiH2]2)[SiH2]O1,12.6 ± 0.6
C=C[C@]12OC[Si@H]1CO[SiH2]2,39.6 ± 0.6
CC#C[SiH2]OC[SiH2]C=O,46.9 ± 0.6
C=C=C[SiH2]OC[SiH2]C=O,53.6 ± 0.6
C=C=C1OC[SiH2]CO[SiH2]1,54.3 ± 0.6
C=CC(=O)[SiH2]OC[SiH]=C,61.0 ± 0.6
C=C1[C@H]2OC[Si@H]1CO[SiH2]2,83.3 ± 0.6

---

isomer,energy
O=C=C(O)CBSC(=O)/C=C\S,0.0
O=C1C[BH-](/[S+]=C(O)/C=C\S)C1=O,3.4 ± 0.8
[O+]#CC[BH-](C#[O+])S/C(O)=C/C[S-],32.5 ± 2.2